Calculated relative energies of isomers, kJ/mol (gas phase, no zero-point energy; best shapes found; from a machine-learned potential, ±2 kJ/mol)

C=C1SNN(CC)C1(C)N  0
C=CSNN(CC)C(C)=N  34
CCN1NS[C@]2(C)N[C@]12C  36
C=C(SNNCC)C(C)=N  54

N=C([O-])CCCO  0
N/C([O-])=C/CCO  61
NC(=O)C[CH-]CO  162

C=NC(C)(C)CO  0
CC(C)/C=N\CO  0
C=C(C)CNCO  14
CC1(C)CN1CO  50
[CH2-][N+](CO)=C(C)C  154

C1CC2SP2C1  0
SP1C=CCC1  27
CC/C=C\P=S  77
SC1C=PCC1  91
C=CCCP=S  97
C/C=C\C=P\S  98
S/P=C/C1CC1  144